Lowest calculated barriers found (gas phase, no zero-point energy; relative to separate molecules; products apart, ions in contact; closed-shell steps only; machine-learned potential)

**FC1(CN[SiH3])CCOC1**
1. F.[SiH3]NCC1=CCOC1; barrier 2.47 ± 0.03 eV; ΔE = 0.72 ± 0.03 eV
2. F.[SiH3]N/C=C1\CCOC1; barrier 2.62 ± 0.03 eV; ΔE = 0.53 ± 0.03 eV
3. CCC1(F)CN[SiH2]OC1; barrier 3.16 ± 0.03 eV; ΔE = -1.83 ± 0.03 eV
4. CC1(F)CCO[SiH2]NC1; barrier 3.24 ± 0.03 eV; ΔE = -1.94 ± 0.03 eV
5. NC[C@]1(F)CO[C@H]([SiH3])C1; barrier 3.44 ± 0.03 eV; ΔE = 0.63 ± 0.03 eV
6. N=CC1(F)CCOC1.[SiH4]; barrier 3.65 ± 0.03 eV; ΔE = 1.68 ± 0.03 eV
7. C=CC(F)(CO)CN[SiH3]; barrier 3.75 ± 0.03 eV; ΔE = 0.44 ± 0.03 eV
8. CC(F)(CC=O)CN[SiH3]; barrier 3.77 ± 0.09 eV; ΔE = -0.17 ± 0.03 eV


**C=NC(C)(C)O.CS/C(S)=C/S**
1. C=[NH+]C(C)(C)O.CS/C([S-])=C/S; barrier 0.21 ± 0.04 eV; ΔE = 0.01 ± 0.04 eV


**C[C@H]1CC[C@H](N)SC1(C)C**
1. CC(CCC=N)C(C)(C)S; barrier 2.56 ± 0.03 eV; ΔE = 0.85 ± 0.03 eV
2. CC(C/C=C/N)C(C)(C)S; barrier 2.61 ± 0.03 eV; ΔE = 0.85 ± 0.03 eV
3. C[C@H]1CC[C@H](N)SC[C@@H]1C; barrier 4.11 ± 0.03 eV; ΔE = 0.32 ± 0.03 eV
4. CCC(C)C(C)(C)SC=N; barrier 4.55 ± 0.03 eV; ΔE = 0.88 ± 0.03 eV
5. C=CC(C)(C)SC(N)CC; barrier 5.14 ± 0.03 eV; ΔE = 1.01 ± 0.03 eV


**FC1=CCOC=C1**
1. C=C/C(F)=C\C=O; barrier 0.90 ± 0.02 eV; ΔE = -0.01 ± 0.02 eV
2. F[C@]12C=CO[C@H]1C2; barrier 2.50 ± 0.02 eV; ΔE = 0.62 ± 0.02 eV
3. FC1=C[C@H]2O[C@H]2C1; barrier 3.36 ± 0.02 eV; ΔE = 0.41 ± 0.02 eV


**C=C(N)C1CCCCO1**
1. CC(=N)C1CCCCO1; barrier 2.76 ± 0.03 eV; ΔE = -0.15 ± 0.03 eV
2. C/C(N)=C/CCCC=O; barrier 2.97 ± 0.09 eV; ΔE = 0.10 ± 0.03 eV
3. C=C(N)CCCCC=O; barrier 3.48 ± 0.09 eV; ΔE = 0.16 ± 0.03 eV
4. C=C(N)/C=C/CCCO; barrier 3.50 ± 0.03 eV; ΔE = 0.50 ± 0.03 eV
5. C=CCCC(O)C(=C)N; barrier 3.73 ± 0.03 eV; ΔE = 0.61 ± 0.03 eV
6. C[C@]1(N)[C@H]2CCC[C@@H]1O2; barrier 4.05 ± 0.09 eV; ΔE = 0.35 ± 0.03 eV


**CC1=CC1(F)S.CCON1C=C1**
1. C=C1[C@H]([C@H]2CN2OCC)[C@@]1(F)S; barrier 0.97 ± 0.04 eV; ΔE = -2.49 ± 0.04 eV


**C[C@H]1NCC[C@@H](O)N1**
1. CC(N)NCCC=O; barrier 1.94 ± 0.02 eV; ΔE = 0.49 ± 0.02 eV
2. CC1N=CCCN1.O; barrier 2.23 ± 0.02 eV; ΔE = 0.57 ± 0.02 eV
3. C/C=N/C(O)CCN; barrier 2.53 ± 0.02 eV; ΔE = 0.53 ± 0.02 eV
4. C/C=N/CCC(N)O; barrier 2.76 ± 0.02 eV; ΔE = 0.39 ± 0.02 eV
5. C[C@H]1NC[CH-][C@@H](O)[NH2+]1; barrier 3.20 ± 0.02 eV; ΔE = 2.85 ± 0.02 eV
6. C[C@@H]1N[C@H](O)[CH-]C[NH2+]1; barrier 3.26 ± 0.02 eV; ΔE = 2.99 ± 0.02 eV
7. CCNC(C)NC=O; barrier 3.43 ± 0.02 eV; ΔE = -0.14 ± 0.02 eV


**CCC1=C(O)C(C)ON1**
1. CCC(=N)C(C)(O)C=O; barrier 1.34 ± 0.03 eV; ΔE = -1.85 ± 0.03 eV
2. CCC(=N)[C@]1(O)O[C@@H]1C; barrier 1.53 ± 0.09 eV; ΔE = -1.10 ± 0.03 eV
3. C.CCc1nocc1O; barrier 2.88 ± 0.03 eV; ΔE = -0.48 ± 0.03 eV
4. C.C=C1NOC(C)C1=O; barrier 3.09 ± 0.03 eV; ΔE = 0.29 ± 0.03 eV